Calculated relative energies of isomers, kJ/mol (gas phase, no zero-point energy; best shapes found; ±2 kJ/mol)

COCNC(=O)NCl  0
COCN/C(O)=N\Cl  33
COC/N=C(/O)NCl  78
COCOC(=N)NCl  94
COC[NH2+]/C([O-])=N/Cl  110